Lowest calculated barriers found (gas phase, no zero-point energy; products apart; from a machine-learned potential, ±0.6 kcal/mol)

CC[C@@H](C=O)[C@](C)(N)O
  CC(N)=O.CC/C=C/O   barrier 31.1 kcal/mol   energy change 7.3 kcal/mol
  CC(=N)O.CC/C=C/O   barrier 40.6 kcal/mol   energy change 17.9 kcal/mol
  CCC(C=O)C(C)=O.N   barrier 42.0 kcal/mol   energy change 8.6 kcal/mol  (loss of ammonia)
  CC(=N)O.CC/C=C\O   barrier 45.2 kcal/mol   energy change 17.8 kcal/mol
  CC[C@H]1[C@@H](O)O[C@@]1(C)N   barrier 51.1 kcal/mol   energy change 7.5 kcal/mol
  CCC(C=O)C(C)=N.O   barrier 53.6 kcal/mol   energy change 12.7 kcal/mol  (loss of water)
  CC[C@H]1[C@@H](O)N[C@]1(C)O   barrier 55.9 kcal/mol   energy change 12.1 kcal/mol